Calculated relative energies of isomers, kJ/mol (gas phase, electronic energies; best shapes found)

O=C1OCSN2CC12  0
O=C1CCN=S=CO1  26 ± 2
[O-]C1=CCN=[S+]CO1  165 ± 9
C1=C2OCSN(C1)O2  291 ± 2

CC[C@@]1(C)CN[C@H](O)[C@H]1C  0
CC[C@@](C)(CN)[C@H](C)C=O  36 ± 3
C=N[C@H](O)[C@@H](C)[C@@H](C)CC  67 ± 3
CC[C@@]1(C)C[NH2+][C@H](O)[C-]1C  273 ± 3